Lowest calculated barriers found (gas phase, no zero-point energy; relative to separate molecules; products apart, ions in contact; closed-shell steps only; machine-learned potential)

reaction, reaction energy, barrier (kJ/mol)
CNNC(C)Br.OC(Cl)C1CC1>>C/C=[NH+]/NC.OC(Br)C1CC1.[Cl-]  -36 ± 4  59 ± 4
CC#COC1=CCC1C>>C=C/C(=C/C)OC#CC  -30 ± 2  146 ± 2
CC/C(C)=C(/N)CF>>C=C(N)/C(C)=C/C.F  +32 ± 2  255 ± 2
CC/C(C)=C(/N)CF>>C=C(N)C(C)(F)CC  -28 ± 2  261 ± 2
CC/C(C)=C(/N)CF>>CCC(C)C(=N)CF  -2 ± 2  289 ± 2
CC/C(C)=C(/N)CF>>C=C(CC)C(=N)CF.[H][H]  +139 ± 2  317 ± 2
CCC1=C(O)C(=S)S1>>CCC#CO.S=C=S  +92 ± 2  230 ± 2
CCC1=C(O)C(=S)S1>>C/C=C1\SC(S)=C1O  +26 ± 2  264 ± 3
CCC1=C(O)C(=S)S1>>C.C=C1SC(=S)C1=O  +34 ± 2  314 ± 2
C=C=NC(=N)OC>>CC#N.COC#N  -14 ± 2  158 ± 2
C=C=NC(=N)OC>>C=CN=C=N.C=O  +50 ± 2  216 ± 2
C=C=NC(=N)OC>>C=C=N.COC#N  +103 ± 2  298 ± 2
C=C=NC(=N)OC>>C=C=NC#N.CO  +97 ± 2  305 ± 2
C=C=NC(=N)OC>>C#CNC(=N)OC  +36 ± 2  355 ± 2
C=C/N=N\C(=O)Cl>>ClC1=NN=CCO1  -28 ± 2  127 ± 2
C=C/N=N\C(=O)Cl>>C=C=N/N=C(\O)Cl  +15 ± 2  181 ± 2
C#CC1=C(C)CO1>>C#CC(=O)C(=C)C  -107 ± 1  123 ± 1
C#CC1=C(C)CO1>>C=C=C1OCC1=C  +1 ± 1  213 ± 1
C#CC1=C(C)CO1>>C=C=C1OC=C1C  +16 ± 1  353 ± 2
C#CC1=C(C)CO1>>CC1=C=C=COC1  +117 ± 1  367 ± 1
C=C(/C(=C\F)N=O)C(O)C=N>>C#N.CC(=C\O)/C(=C\F)N=O  +19 ± 3  189 ± 3
C=C(/C(=C\F)N=O)C(O)C=N>>C=C=C(CF)N=O.N=CC=O  +125 ± 3  276 ± 9
C=C(/C(=C\F)N=O)C(O)C=N>>C=C1/C(=N/O)[C@@H](F)C(=N)[C@H]1O  -139 ± 3  282 ± 4
C=C(/C(=C\F)N=O)C(O)C=N>>C=C1[C@@H](C=N)O[C@]1(CF)N=O  +48 ± 3  349 ± 3
C=C(/C(=C\F)N=O)C(O)C=N>>O=N/C(=C/F)[C@@H]1CN=C[C@@H]1O  -59 ± 3  381 ± 3
C=C(/C(=C\F)N=O)C(O)C=N>>C[C@@]1(/C(=C\F)N=O)N=C[C@H]1O  +37 ± 3  386 ± 3